Lowest calculated barriers found (gas phase, electronic energies; ±0.7 kcal/mol)

Start: O=C1N=C2[C@H]1O[C@H]2Br

| product | barrier (kcal/mol) | reaction energy (kcal/mol) | kind |
|---|---|---|---|
| O=C=NC1=COC1Br | 12 | -49 | ring opening |
| N#CC(Br)OC=C=O | 23 | -40 |  |
| O=C[C@@]1(Br)[C@H]2C(=O)N21 | 26 | -24 |  |

Start: C=C1C=C(C)N(C)C1(C)S

| product | barrier (kcal/mol) | reaction energy (kcal/mol) | kind |
|---|---|---|---|
| C=C1CC(C)=[N+](C)C1(C)[S-] | 29 | +16 | [1,4] hydrogen shift |
| C=C1C=C(C)[NH+](C)C1(C)[S-] | 30 | +23 | [1,3] hydrogen shift |
| C=C1[CH-]C(=C)C(C)(S)[NH+]1C | 79 | +47 | [1,3] hydrogen shift |